Isomers, calculated energies in kcal/mol (gas phase, no zero-point energy; best shapes found; from a machine-learned potential, ±0.6 kcal/mol)

isomer,energy
C[C@@H](O)[C@@H](C)/C=C/C(=O)S,0
C[C@@H](O)[C@@H](C)/C=C/C(O)=S,0
C[C@@H](O)[C@@H](C)C=C=C(O)S,33

isomer,energy
CC(C=N)/C=C(/Cl)C#N,0
C=C[C@H]1CN[C@]1(Cl)C#N,13
C[C@@H]1[C@H]2N[C@](Cl)(C#N)[C@@H]12,23

isomer,energy
CC1=C(C)OSN=C1,0
C=C(/C=[NH+]\[S-])C(C)=O,5
CC1=C(C)C1N=S=O,26
CC1=C(C)OSN[C]1,37

isomer,energy
CC1CCOC(C)(C)O1,0
CCC1COC(C)(C)O1,1
C=CC(C)OC(C)(C)O,13
C/C=C/COC(C)(C)O,13
C=CCCOC(C)(C)O,14
C=C(C)OC(C)CCO,19